Calculated relative energies of isomers, kcal/mol (gas phase, electronic energies; best shapes found; ±0.6 kcal/mol)

isomer,energy
CCO/N=C(\C)C(C)(C)OC,0.0
CCO/N=C(/C)C(C)(C)OC,4.6
C=C(C)C(C)(CO)NOCC,9.4
CCONC1(C)COC1(C)C,11.7

isomer,energy
CCC(=N)CC=N,0.0
C/C=C(\N)CC=N,1.7
C[C@@H]1C(=N)C[C@@H]1N,7.6
C=C[C@@]1(N)C[C@@H]1N,17.4

isomer,energy
C=C(/C=N\N)C(C)(P)CC,0.0
CCC(C)(P)/C(C)=C/N=N,0.8
C=C([C]NN)C(C)(P)CC,37.1

isomer,energy
CC(C)C(=S)CC(N)=O,0.0
CC(C)C(=S)CC(=N)O,13.6
CC(C)/C(S)=C\C(=N)O,15.5
CC(C)C1(S)CC(O)=N1,24.0
CC(C)C1=CC(O)NS1,24.0

isomer,energy
COC(=C=CN=O)OC,0.0
COC=C=C(N=O)OC,3.5
C#CC(N=O)(OC)OC,4.9

isomer,energy
O=C1CCSC1Cl,0.0
OC1=CCSC1Cl,8.3
CCC(=O)C(=S)Cl,14.3
O=C(C=S)CCCl,17.1
OC12CC[S+]1[C-]2Cl,61.2
[O-]C1=CC[SH+]C1Cl,62.4